[1,2] hydrogen shift, calculated (gas phase, no zero-point energy; closed-shell steps only)

(barrier, reaction energy; kcal/mol)
C/C(=N\O)C1(F)CO1 → C/C(=[NH+]\[O-])C1(F)CO1: 57.8 ± 0.6, 9.5 ± 0.6
CC(C)(C)O/C=C\O → CC(C)(C)O[C]CO: 61.8 ± 0.3, 43.6 ± 0.3
FC1=CC(Cl)O1 → FC1=[O+][C-](Cl)C1: 67.1 ± 0.4, 37.2 ± 0.4
C=CN(C#CNC)CC → C=CN([C]/C=N\C)CC: 68.4 ± 0.7, 8.4 ± 0.6
CC1CC[SiH2]C1=C=N → C[C@@H]1CC[SiH-][C@@H]1C#[NH+]: 69.7 ± 0.6, 51.2 ± 2.1
CC1=NCSC1C → C[C-]1[NH+]=CSC1C: 73.7 ± 0.6, 39.8 ± 0.5
CC1=NC(N2CC2)OC1 → C[C-]1COC(N2CC2)=[NH+]1: 78.1 ± 0.6, 48.8 ± 0.6
CC1=CCN(C)C(C)=C1CF → CC1=C(CF)[C-](C)[N+](C)=CC1: 78.3 ± 2.2, 23.0 ± 0.8
C[C@@H]1CN=C[Si@H]1C → C[C@@H]1CN[C][Si@H]1C: 78.6 ± 0.5, 34.8 ± 0.5
C/N=C\C=C(\C)P(C)C → CN[C]/C=C(/C)P(C)C: 79.0 ± 0.6, 31.1 ± 0.6